Calculated reactions and barriers (electronic energies, gas phase; relative to separate molecules; machine-learned potential, ±1.1 kcal/mol)

CS[C:1](COC(F)(F)F)=[O:2].c1c[nH:3]cn1 → CS[C:1](COC(F)(F)F)([OH:2])[n:3]1ccnc1 (addition): broken N3–H4; formed C1–N3, O2–H4; barrier 52.6 kcal/mol, reaction energy -2.4 kcal/mol